Computed reactions and barriers (gas phase, no zero-point energy; products apart; from a machine-learned potential)

reactant: C[C@@:1]1([NH2:2])[C@H](N)C[S:3]1
product: C[C:1](C(N)C[SH:3])=[NH:2]
bonds: broken C1–S3, N2–H4; formed S3–H4
barrier: 1.39 ± 0.02 eV
reaction energy: -0.01 ± 0.02 eV

reactant: C[C@:1]1(N)[S:2][CH2:3][C@H:4]1N
product: C[C:1](N)=[S:2].N[CH:4]=[CH2:3]
bonds: broken C1–C4, S2–C3
barrier: 2.47 ± 0.02 eV
reaction energy: +0.39 ± 0.02 eV

reactant: NN/C(=C(\F)C=[C:2]=S)[OH:1]
product: NNC(/C(F)=C\[CH:2]=S)=[O:1]
bonds: broken O1–H3; formed C2–H3
barrier: 0.97 ± 0.09 eV
reaction energy: -1.20 ± 0.03 eV

reactant: NN/[C:1](O)=C(\F)C=[C:2]=S
product: NN[C:1]1(O)C(F)=C[C:2]1=S
bonds: formed C1–C2
barrier: 1.35 ± 0.03 eV
reaction energy: +0.10 ± 0.03 eV

reactant: NN/C([OH:1])=[C:2](\F)[CH:3]=[C:4]=S
product: NNC(=[O:1])[C:2]1(F)[CH2:3][C:4]1=S
bonds: broken O1–H5; formed C2–C4, C3–H5
barrier: 1.36 ± 0.03 eV
reaction energy: -0.25 ± 0.03 eV